Calculated relative energies of isomers, kJ/mol (gas phase, electronic energies; best shapes found; ±3 kJ/mol)

NC1(F)C=CC(CO)=C1  0
NC1=CC(CO)=CC1F  1
NC1=CC=C(CO)C1F  2
NC1C=C(CO)C=C1F  26

N=C/C=N/N=C=C=CO  0
O=CC=C=NN1C=CN1  82
OC=C=C=NN1C=CN1  169

C[C@H]1N=CO[C@@H]1C(F)(F)F  0
O=CNC/C=C/C(F)(F)F  5
C=CC(NC=O)C(F)(F)F  9
C=CC(OC=N)C(F)(F)F  79

CC1=CNCC(F)=C1C  0
C=C(F)C(=C)/C(C)=C\N  56
C=C(F)/C(C)=C(\C)C=N  58

N=C1C(CS)=CSC1OCCl  0
N#C/C(=C\SCOCCl)CS  34
S=C/C(CS)=C1/NC1OCCl  185

N#C/C=C\CNC=O  0
N#C/C=C/CNC=O  3
C=CC1OC=NC1=N  56
C=CC(C#N)OC=N  94